Calculated reaction energies (electronic energies, gas phase; products in contact; from a machine-learned potential)

Reactions of C#CCC(C)[O-]
1. CC=O.[CH-]=C=C; energy change 13.7 ± 0.2 kcal/mol  (dissociation)
2. CC1C[C-]=CO1; energy change 3.8 ± 0.3 kcal/mol  (ring closure (ring of 5))
3. [CH-]=C1CC(C)O1; energy change 19.3 ± 0.2 kcal/mol  (ring closure (ring of 4))
4. [C-]#CCC(C)O; energy change -0.3 ± 0.3 kcal/mol  ([1,5] hydrogen shift)
5. [CH-]=C=CC(C)O; energy change 4.0 ± 0.2 kcal/mol  ([1,3] hydrogen shift)
6. C#CCC([CH2-])O; energy change 26.4 ± 0.2 kcal/mol  ([1,3] hydrogen shift)
7. C#CC[C-](C)O; energy change 34.2 ± 0.2 kcal/mol  ([1,2] hydrogen shift)

Reactions of CC(=O)NC(C)[O-]
1. CC(=N)[O-].CC=O; energy change 1.9 ± 0.5 kcal/mol  (dissociation)
2. C/C([O-])=N/C(C)O; energy change -11.8 ± 0.5 kcal/mol  ([1,3] hydrogen shift)
3. C=C([O-])NC(C)O; energy change 4.2 ± 0.5 kcal/mol  ([1,5] hydrogen shift)

Reactions of CC([O-])N(C)C
1. [CH2-]C(O)N(C)C; energy change 27.8 ± 0.4 kcal/mol  ([1,3] hydrogen shift)
2. C[C-](O)N(C)C; energy change 34.3 ± 0.4 kcal/mol  ([1,2] hydrogen shift)

Reactions of CC(C)[O-]
1. [CH2-]C(C)O; energy change 23.5 ± 0.2 kcal/mol  ([1,3] hydrogen shift)
2. C[C-](C)O; energy change 33.2 ± 2.0 kcal/mol  ([1,2] hydrogen shift)

Reactions of CC([O-])C(N)=O
1. CC(O)C(=N)[O-]; energy change -10.4 ± 0.4 kcal/mol  ([1,4] hydrogen shift)
2. [CH2-]C(O)C(N)=O; energy change 30.1 ± 0.4 kcal/mol  ([1,3] hydrogen shift)
3. CC([O-])C(=N)O; energy change 14.4 ± 0.4 kcal/mol  ([1,3] hydrogen shift)
4. C/C(O)=C(/N)[O-]; energy change 17.9 ± 0.4 kcal/mol  ([1,2] hydrogen shift)

Reactions of CC#CC(C)[O-]
1. CC=O.[C-]#CC; energy change 10.8 ± 0.3 kcal/mol  (dissociation)
2. [CH2-]C#CC(C)O; energy change 1.4 ± 0.2 kcal/mol  ([1,5] hydrogen shift)
3. C/[C-]=C(\C)C=O; energy change -9.3 ± 0.2 kcal/mol  ([1,2] shift of a group)
4. [CH2-]C(O)C#CC; energy change 24.1 ± 0.2 kcal/mol  ([1,3] hydrogen shift)
5. CC1=[C-]C(C)O1; energy change 17.9 ± 0.3 kcal/mol  (ring closure (ring of 4))
6. C[C-]=C=C(C)O; energy change 12.9 ± 0.3 kcal/mol  ([1,2] hydrogen shift)

Reactions of C=C(C)C(C)[O-]
1. C=C([CH2-])C(C)O; energy change 9.3 ± 0.2 kcal/mol  ([1,4] hydrogen shift)
2. [CH-]=C(C)C(C)O; energy change 18.4 ± 0.2 kcal/mol  ([1,4] hydrogen shift)
3. C=C(C)C([CH2-])O; energy change 23.8 ± 0.2 kcal/mol  ([1,3] hydrogen shift)
4. [CH2-]/C(C)=C(\C)O; energy change 19.5 ± 2.0 kcal/mol  ([1,2] hydrogen shift)

Reactions of CCC(C)[O-]
1. [CH2-]C(O)CC; energy change 24.3 ± 0.2 kcal/mol  ([1,3] hydrogen shift)
2. C[CH-]C(C)O; energy change 26.6 ± 0.2 kcal/mol  ([1,3] hydrogen shift)
3. CC[C-](C)O; energy change 32.6 ± 2.0 kcal/mol  ([1,2] hydrogen shift)
4. CC1CO1.[CH3-]; energy change 64.8 ± 0.2 kcal/mol